Computed reactions, easiest found (gas phase, electronic energies; products apart; closed-shell steps only; machine-learned potential, ±0.6 kcal/mol)

Reactions of C=C1NC=C1CC
→ C=C=C(C=N)CC: activation energy 32 kcal/mol   energy change -8 kcal/mol
→ CCC1=CN=C1C: activation energy 71 kcal/mol   energy change +20 kcal/mol
→ C#CC(C=N)CC: activation energy 93 kcal/mol   energy change -1 kcal/mol

Reactions of CP(C)C(=O)C(O)ON
→ C[PH]1(C)OC(ON)C1=O: activation energy 43 kcal/mol   energy change +20 kcal/mol
→ CP(C)/C(O)=C\O.N=O: activation energy 48 kcal/mol   energy change +41 kcal/mol
→ CP(C)C(=O)C=O.NO: activation energy 51 kcal/mol   energy change +18 kcal/mol
→ CPC.NOC=O.[C-]#[O+]: activation energy 61 kcal/mol   energy change +10 kcal/mol
→ CPC.O=C1NOC1O: activation energy 76 kcal/mol   energy change +24 kcal/mol